Isomers, calculated energies in kcal/mol (gas phase, no zero-point energy; best shapes found; ±0.7 kcal/mol)

| isomer | energy |
|---|---|
| CC(=O)C=C=C(F)C(C)=O | 0.0 |
| CC(=O)/C(F)=C1/C=C(C)O1 | 12.6 |
| C=C1C=C(C(F)C(C)=O)O1 | 18.4 |